Computed reactant, transition state and product (gas phase, no zero-point energy; ±1.5 kJ/mol)

C[S-].NCS → CS.NC[S-] (hydrogen transfer between molecules)

13
reactant, positions in Å
C 1.5 -0.0 1.3
N 1.5 -0.8 0.0
S -0.2 0.0 2.0
H 1.8 1.0 1.1
H 2.2 -0.4 2.0
H 0.8 -0.4 -0.6
H 2.4 -0.8 -0.4
H -0.7 0.7 0.9
C -2.0 -0.0 -1.4
S -0.9 1.4 -1.1
H -3.0 0.3 -1.3
H -1.8 -0.4 -2.4
H -1.8 -0.8 -0.6

13
transition state, 7 kJ/mol above the reactant
C 1.5 -0.1 1.2
N 1.6 -1.0 0.0
S -0.1 0.0 1.9
H 1.8 0.9 0.9
H 2.2 -0.5 1.9
H 0.8 -0.7 -0.6
H 2.4 -0.8 -0.5
H -0.6 0.9 0.6
C -2.1 0.1 -1.2
S -1.0 1.5 -0.9
H -3.1 0.4 -1.1
H -1.9 -0.3 -2.2
H -1.9 -0.7 -0.5

13
product, -12 kJ/mol relative to the reactant
C 1.3 -0.4 1.4
N 1.5 -1.2 0.2
S -0.4 -0.0 1.9
H 1.8 0.6 1.2
H 1.9 -0.8 2.2
H 0.9 -2.0 0.4
H 1.0 -0.7 -0.6
H -0.5 1.2 0.3
C -1.7 0.5 -1.5
S -0.5 1.8 -1.0
H -2.7 0.9 -1.6
H -1.4 0.1 -2.5
H -1.7 -0.3 -0.8

Bond lengths, start to saddle to product (Å; atoms in order): S3–H8 1.40, 1.70, 2.03; H8–S10 2.16, 1.60, 1.42


C=CC=O.C[O-] → C=C=C[O-].CO (hydrogen transfer between molecules)

13
reactant, positions in Å
C -0.9 -0.1 -0.6
C -1.6 -0.1 0.5
C -3.0 -0.3 0.5
O -3.8 -0.3 1.4
H 0.2 0.1 -0.6
H -1.4 -0.2 -1.5
H -1.2 0.1 1.5
H -3.4 -0.5 -0.5
C 3.0 0.3 -0.2
O 1.9 0.3 -1.0
H 2.9 -0.2 0.8
H 3.9 -0.1 -0.7
H 3.3 1.4 0.1

13
transition state, 28 kJ/mol above the reactant
C -0.7 -0.1 -2.1
C -0.6 -0.1 -0.7
C -1.8 -0.5 -0.1
O -2.0 -0.6 1.1
H 0.1 0.2 -2.7
H -1.6 -0.4 -2.6
H 0.6 0.3 -0.2
H -2.7 -0.7 -0.8
C 1.7 0.4 1.6
O 1.7 0.7 0.2
H 0.8 -0.1 1.9
H 2.6 -0.3 1.8
H 1.9 1.3 2.2

13
product, 18 kJ/mol relative to the reactant
C -0.8 -0.2 -2.2
C -0.5 -0.1 -0.9
C -1.7 -0.5 -0.1
O -1.9 -0.7 1.1
H 0.0 0.1 -2.9
H -1.7 -0.5 -2.6
H 1.0 0.5 -0.1
H -2.6 -0.7 -0.8
C 1.6 0.4 1.7
O 1.8 0.8 0.3
H 0.7 -0.0 1.8
H 2.4 -0.3 2.0
H 1.7 1.3 2.4

Bond lengths, start to saddle to product (Å; atoms in order): C2–H7 1.08, 1.35, 1.79; H7–O10 3.95, 1.25, 1.02


OC1(P)CSCC[SiH2]1 → O.P=C1CSCC[SiH2]1 (loss of water)

19
reactant, positions in Å
O -0.8 1.7 -0.5
C -0.1 0.5 -0.9
P -0.0 0.4 -2.8
C 1.4 0.5 -0.4
S 1.5 0.9 1.4
C 0.2 -0.1 2.1
C -0.1 -1.5 1.4
Si -0.9 -1.1 -0.2
H -0.3 2.0 0.3
H -1.4 0.5 -3.0
H 0.3 1.8 -3.0
H 2.0 1.2 -0.9
H 1.8 -0.5 -0.6
H -0.7 0.5 2.2
H 0.6 -0.3 3.2
H 0.8 -2.0 1.3
H -0.8 -2.1 2.0
H -2.4 -0.8 -0.1
H -0.8 -2.2 -1.2

19
transition state, 195 kJ/mol above the reactant
O -0.6 1.7 -0.6
C 0.1 0.3 -1.0
P 0.1 0.6 -2.9
C 1.5 0.3 -0.4
S 1.5 0.9 1.3
C 0.1 -0.0 2.1
C -0.2 -1.4 1.4
Si -0.9 -1.1 -0.3
H -0.0 2.1 0.0
H -1.2 0.1 -3.1
H -0.5 2.0 -1.7
H 2.1 1.0 -1.0
H 1.9 -0.7 -0.5
H -0.7 0.6 2.1
H 0.4 -0.2 3.1
H 0.7 -2.0 1.3
H -0.9 -1.9 2.0
H -2.4 -0.7 -0.2
H -0.8 -2.3 -1.1

19
product, 3 kJ/mol relative to the reactant
O -1.2 2.7 0.3
C 0.4 -0.2 -1.3
P 0.2 0.6 -2.8
C 1.7 -0.0 -0.6
S 1.5 0.8 1.0
C 0.1 -0.0 1.8
C -0.2 -1.4 1.3
Si -0.8 -1.4 -0.5
H -0.2 2.4 0.3
H -1.1 0.1 -3.0
H -1.4 2.9 -0.6
H 2.4 0.6 -1.1
H 2.2 -1.0 -0.4
H -0.8 0.6 1.7
H 0.4 -0.0 2.9
H 0.7 -2.0 1.4
H -0.9 -1.9 1.9
H -2.1 -0.8 -0.6
H -0.7 -2.7 -1.1

Changing bonds at start, saddle and product (Å; atoms numbered as listed): O1–C2 1.43, 1.60, 3.71; P3–H11 1.41, 1.90, 3.50; O1–H11 2.67, 1.14, 0.96